Lowest calculated barriers found (electronic energies, gas phase; reactants and products apart; ±0.6 kcal/mol)

From CC(=O)Cl.CC(=O)O

| product | barrier (kcal/mol) | reaction energy (kcal/mol) | kind |
|---|---|---|---|
| CC(=O)OC(C)(O)Cl | 13.3 | -3.2 | addition |
| CC(=O)OC(C)=O.Cl | 28.0 | +3.0 |  |
| C=C(Cl)OC(C)(O)O | 42.5 | +25.5 | addition |
| C=C(O)OC(C)(O)Cl | 42.6 | +24.2 | addition |